Computed reactions, easiest found (electronic energies, gas phase; reactants and products apart; closed-shell steps only)

Start: CC(=O)NF.F
  CC(O)(F)NF   energy change -4.9 ± 0.4 kcal/mol, barrier 32.1 ± 0.4 kcal/mol  (addition)
  CC(=O)F.NF   energy change 2.4 ± 0.4 kcal/mol, barrier 33.9 ± 0.4 kcal/mol

* * *

Start: CC/C=C/C(C)C#CN
  CCC[C@H]1C(=C=N)[C@@H]1C   energy change 1.9 ± 0.6 kcal/mol, barrier 51.2 ± 0.7 kcal/mol
  CC/C=C/C(C)=C\[C]N   energy change 9.8 ± 0.6 kcal/mol, barrier 60.1 ± 0.6 kcal/mol  ([1,2] hydrogen shift)
  CCC1=CC(C)C=C1N   energy change -40.8 ± 0.6 kcal/mol, barrier 72.5 ± 0.6 kcal/mol

* * *

Start: CC(N)=O.P
  CC(N)(O)P   energy change 4.4 ± 0.3 kcal/mol, barrier 50.4 ± 0.4 kcal/mol  (addition)
  CC(=O)P.N   energy change 11.1 ± 0.3 kcal/mol, barrier 56.6 ± 0.3 kcal/mol
  CC(N)OP   energy change -0.9 ± 0.4 kcal/mol, barrier 69.8 ± 0.4 kcal/mol  (addition)
  CC=O.NP   energy change 14.0 ± 0.3 kcal/mol, barrier 70.6 ± 0.4 kcal/mol

* * *

Start: [NH2+]=C[B-]1(Cl)CC1
  CCB(Cl)C=N   energy change -8.4 ± 0.4 kcal/mol, barrier 31.1 ± 0.5 kcal/mol
  CC[B-](Cl)=C=[NH2+]   energy change 13.7 ± 0.4 kcal/mol, barrier 45.2 ± 0.5 kcal/mol

* * *

Start: C=CC=C.NC(=O)CCCO
  C=C[C@H](C)[C@@H](CCO)C(N)=O   energy change -18.2 ± 0.8 kcal/mol, barrier 54.2 ± 2.1 kcal/mol  (addition)
  C=CCCNC(=O)CCCO   energy change -14.8 ± 0.8 kcal/mol, barrier 69.0 ± 0.8 kcal/mol  (addition)

* * *

Start: C[C@H]1[C@H](S)C[C@@]1(C)F
  CCC(C)(F)CC=S   energy change -3.0 ± 0.6 kcal/mol, barrier 66.3 ± 0.6 kcal/mol
  CC(C=S)C(C)(C)F   energy change -3.5 ± 0.6 kcal/mol, barrier 67.6 ± 0.6 kcal/mol

* * *

Start: C=CC(C)(F)C(S)=C=O
  C[C@]1(F)[C@@H]2CC(=O)[C@@]21S   energy change 7.3 ± 0.6 kcal/mol, barrier 27.5 ± 0.7 kcal/mol
  C=C[C@](C)(F)[C@@H]1SC1=O   energy change -1.6 ± 0.6 kcal/mol, barrier 43.8 ± 0.6 kcal/mol
  C/C(F)=C\COC#CS   energy change 39.2 ± 0.6 kcal/mol, barrier 54.9 ± 0.6 kcal/mol  ([3,3] sigmatropic shift)
  C=CC(C)(F)C(=S)C=O   energy change 1.3 ± 0.6 kcal/mol, barrier 60.9 ± 2.1 kcal/mol  ([1,3] hydrogen shift)
  C=CC(=C)C(S)=C=O.F   energy change 11.1 ± 0.6 kcal/mol, barrier 61.4 ± 0.6 kcal/mol  (loss of hydrogen fluoride)

* * *

Start: CP(C)C.NC(=O)CC(N)=O
  CP(C)CC(N)(O)CC(N)=O   energy change 1.9 ± 0.8 kcal/mol, barrier 72.7 ± 0.8 kcal/mol  (addition)
  C.CP(C)C(C(N)=O)C(N)=O   energy change -4.7 ± 0.8 kcal/mol, barrier 80.4 ± 0.8 kcal/mol
  CP(C)COC(N)CC(N)=O   energy change 17.2 ± 0.8 kcal/mol, barrier 110.5 ± 0.9 kcal/mol  (addition)